[3+2] cycloaddition: 6 computed examples (gas phase, no zero-point energy; relative to separate molecules; ±0.8 kcal/mol)

barrier, reaction energy in kcal/mol
C=CCCS.C=[O+][O-] | SCCC1CCOO1 | 0 | -66
C=[N+]=[N-].SCc1ccncc1 | SCC1=CC=N[C@@H]2N=NC[C@H]12 | 25 | -7
C=CN(C)C.CC(=O)OCN=[N+]=[N-] | CC(=O)OCN1N=NCC1N(C)C | 17 | -27
CN=[N+]=[N-].c1ccncc1 | CN1N=N[C@@H]2C=CN=C[C@@H]21 | 33 | 6
C=[N+]=[N-].CC(=O)CCN=[N+]=[N-] | CC1(CCN=[N+]=[N-])N=NCO1 | 24 | -22
O=CO.[N-]=[N+]=NCN | NCN1N=NOC1O | 33 | 15